Calculated reaction path (electronic energies, gas phase; from a machine-learned potential, ±0.02 eV)

CNC1N=N1 → N#N.[CH]NC (retro-[2+1] cycloaddition)

Reactant (Å):
C 1.01 0.01 -0.83
N -0.33 -0.42 -0.44
C -0.88 0.34 0.62
N -1.63 -0.35 1.65
N -0.52 0.06 2.03
H 1.75 -0.07 -0.02
H 0.97 1.05 -1.14
H 1.34 -0.58 -1.68
H -0.34 -1.40 -0.21
H -1.17 1.35 0.38

Transition state (Å), 0.63 eV above it:
C 1.02 -0.03 -0.75
N -0.36 -0.40 -0.51
C -1.14 0.30 0.34
N -1.40 -0.32 1.82
N -0.40 0.23 2.12
H 1.63 -0.19 0.14
H 1.07 1.02 -1.02
H 1.42 -0.62 -1.57
H -0.56 -1.38 -0.56
H -1.09 1.38 0.36

Product (Å), at -0.98 eV:
C 0.96 -0.14 -0.73
N -0.45 -0.53 -0.71
C -1.51 0.20 -0.49
N -0.87 0.17 3.16
N -0.13 0.66 2.52
H 1.49 -0.61 0.10
H 1.01 0.94 -0.62
H 1.42 -0.43 -1.67
H -0.60 -1.52 -0.86
H -1.14 1.23 -0.34

Changing bonds at start, saddle and product (Å; atoms numbered as listed): C3-N4 1.45, 1.62, 3.71; C3-N5 1.48, 1.92, 3.34


C=C[C@@H](C=N)[C@@H](S)N(C)C → C=C/C=C/N.CN(C)C=S

Reactant (Å):
C -1.35 -0.65 2.73
C -1.26 0.11 1.64
C 0.02 0.66 1.08
C 1.20 -0.20 1.44
N 2.34 0.32 1.69
C -0.15 0.91 -0.44
S 1.20 1.98 -1.10
N -0.45 -0.28 -1.21
C 0.69 -1.12 -1.53
C -1.16 0.06 -2.43
H -0.48 -0.96 3.30
H -2.31 -0.98 3.10
H -2.17 0.39 1.12
H 0.21 1.64 1.50
H 1.02 -1.27 1.49
H 3.02 -0.41 1.90
H -1.02 1.55 -0.52
H 2.17 1.53 -0.29
H 0.32 -2.04 -1.99
H 1.24 -1.40 -0.63
H 1.38 -0.63 -2.22
H -2.06 0.62 -2.19
H -1.45 -0.86 -2.94
H -0.54 0.66 -3.12

Transition state (Å), 0.98 eV above it:
C -1.66 -0.78 2.41
C -1.38 0.18 1.53
C -0.04 0.76 1.26
C 1.10 -0.00 1.57
N 2.30 0.54 1.52
C 0.10 0.98 -0.60
S 1.55 1.84 -0.99
N -0.22 -0.27 -1.21
C 0.90 -1.07 -1.64
C -1.25 -0.17 -2.23
H -0.90 -1.21 3.04
H -2.67 -1.15 2.52
H -2.19 0.60 0.94
H 0.05 1.82 1.47
H 1.03 -1.08 1.70
H 3.10 -0.08 1.45
H -0.79 1.61 -0.61
H 2.36 1.41 0.95
H 0.54 -2.06 -1.90
H 1.63 -1.16 -0.84
H 1.42 -0.63 -2.50
H -2.12 0.36 -1.83
H -1.56 -1.17 -2.52
H -0.90 0.37 -3.12

Product (Å), at -0.32 eV:
C -1.84 -1.31 2.55
C -1.55 -0.21 1.85
C -0.22 0.34 1.58
C 0.92 -0.37 1.66
N 2.19 0.14 1.48
C 0.42 1.74 -1.50
S 1.92 2.41 -1.31
N 0.13 0.48 -1.81
C 1.15 -0.52 -1.99
C -1.24 0.00 -1.79
H -1.08 -1.91 3.03
H -2.87 -1.64 2.66
H -2.37 0.37 1.45
H -0.16 1.38 1.30
H 0.89 -1.42 1.92
H 2.89 -0.52 1.20
H -0.47 2.35 -1.37
H 2.25 1.00 0.95
H 0.82 -1.23 -2.76
H 1.32 -1.05 -1.06
H 2.07 -0.03 -2.30
H -1.92 0.84 -1.62
H -1.37 -0.72 -0.99
H -1.49 -0.47 -2.75

Changing bonds at start, saddle and product (Å; atoms numbered as listed): C3-C6 1.55, 1.88, 3.44; S7-H18 1.34, 2.15, 2.68; N5-H18 2.32, 1.04, 1.01